Easiest reactions found, calculated (gas phase, electronic energies; relative to separate molecules; products apart, ions in contact; closed-shell steps only; from a machine-learned potential)

From CC([SiH3])OCC1=C(Cl)CO1
- C=C(Cl)C(=O)COC(C)[SiH3]: ΔE = -1.20 ± 0.03 eV; activation energy 1.26 ± 0.03 eV
- C=C1OCC1Cl.CC(=O)[SiH3]: ΔE = -0.19 ± 0.03 eV; activation energy 1.94 ± 0.03 eV
- CC[SiH2]OCC1=C(Cl)CO1: ΔE = -1.80 ± 0.03 eV; activation energy 2.44 ± 0.03 eV
- C=O.CC([SiH3])OCC#CCl: ΔE = 1.15 ± 0.03 eV; activation energy 2.95 ± 0.03 eV
- C[C@@H]([SiH3])OCC1=[O+][CH-][C@@H]1Cl: ΔE = 2.04 ± 0.09 eV; activation energy 2.99 ± 0.03 eV

---

From COC(=O)C1=C(Cl)SCN1C
- CO/C([O-])=C1\C(Cl)SC=[N+]1C: ΔE = 0.13 ± 0.03 eV; activation energy 2.48 ± 0.03 eV
- CO/C([O-])=C1/C(Cl)SC=[N+]1C: ΔE = 0.25 ± 0.03 eV; activation energy 2.55 ± 0.03 eV
- CN1CS[C@@H](Cl)[C@@]12COC2=O: ΔE = -0.09 ± 0.03 eV; activation energy 2.77 ± 0.10 eV
- C=[N+](C)/C(C(=O)OC)=C(\[S-])Cl: ΔE = 0.93 ± 0.03 eV; activation energy 3.48 ± 0.09 eV

---

From C[C@@H]1C=C(P)[C@@H]1Cl
- C/C=C\C(P)=C\Cl: ΔE = -0.20 ± 0.02 eV; activation energy 1.47 ± 0.02 eV
- P[C@H]1[C@H](Cl)[C@@H]2C[C@H]12: ΔE = 0.30 ± 0.02 eV; activation energy 3.70 ± 0.02 eV
- C[C@@]12C[C@@]1(P)[C@@H]2Cl: ΔE = 0.71 ± 0.02 eV; activation energy 4.42 ± 0.09 eV

---

From CN1CONCS1
- C=NOC[NH+](C)[S-]: ΔE = 0.65 ± 0.02 eV; activation energy 1.73 ± 0.02 eV
- CN(C=O)SCN: ΔE = -2.09 ± 0.02 eV; activation energy 2.65 ± 0.09 eV
- CN(CO)SC=N: ΔE = -1.33 ± 0.02 eV; activation energy 3.13 ± 0.02 eV
- CN1COC(N)S1: ΔE = -1.44 ± 0.02 eV; activation energy 3.37 ± 0.02 eV

---

From C=C(O)PCO.CS/C=C(/C)Cl
- CSCC(C)(Cl)CC(=O)PCO: ΔE = -1.37 ± 0.04 eV; activation energy 1.43 ± 0.04 eV
- C=C(Cl)[C@@H](C[C@@H](O)PCO)SC: ΔE = -0.82 ± 0.04 eV; activation energy 1.72 ± 0.04 eV

---

From N#COC(=O)C1(F)CC1
- N#COC1=C(F)CCO1: ΔE = 0.70 ± 0.03 eV; activation energy 2.66 ± 0.09 eV
- O=C=NCCC(F)=C=O: ΔE = -0.23 ± 0.03 eV; activation energy 3.09 ± 0.03 eV
- N#COCCC(F)=C=O: ΔE = 0.87 ± 0.03 eV; activation energy 3.51 ± 0.03 eV
- N#CO[C@@]1(O)[C@@H]2C[C@@]21F: ΔE = 1.90 ± 0.03 eV; activation energy 3.68 ± 0.03 eV
- C=C/C(F)=C(\O)OC#N: ΔE = 0.71 ± 0.03 eV; activation energy 3.69 ± 0.03 eV
- F.N#COC(=O)C1=CC1: ΔE = 1.61 ± 0.03 eV; activation energy 3.71 ± 0.03 eV

---

From O=C(Cl)COCO
- Cl.O=C1COCO1: ΔE = 0.00 ± 0.02 eV; activation energy 1.24 ± 0.02 eV
- OC1(Cl)COCO1: ΔE = 0.12 ± 0.02 eV; activation energy 1.97 ± 0.02 eV
- C=O.O=C(Cl)CO: ΔE = 0.71 ± 0.02 eV; activation energy 2.21 ± 0.02 eV
- Cl.O=C=COCO: ΔE = 1.64 ± 0.02 eV; activation energy 2.43 ± 0.02 eV
- O=C(CCl)OCO: ΔE = -0.52 ± 0.02 eV; activation energy 2.93 ± 0.02 eV
- Cl.O=C1COC1O: ΔE = 1.11 ± 0.02 eV; activation energy 3.16 ± 0.02 eV

---

From CO[C@@H](C)CC(=S)[C@@H](C)CN
- C/C=C/N.COC(C)CC=S: ΔE = 1.09 ± 0.03 eV; activation energy 2.12 ± 0.03 eV
- C=C(C)C(=S)CC(C)OC.N: ΔE = 0.51 ± 0.03 eV; activation energy 2.57 ± 0.03 eV
- C=N.CCC(=S)CC(C)OC: ΔE = 1.02 ± 0.03 eV; activation energy 4.42 ± 0.04 eV

---

From BP(NC)C(N)C=O
- BP(NC)[C@@H]1N[C@H]1O: ΔE = 0.88 ± 0.02 eV; activation energy 2.73 ± 0.02 eV
- BP1NC[C@@H](O)[C@@H]1N: ΔE = -0.28 ± 0.03 eV; activation energy 3.66 ± 0.02 eV

---

From F/C(S)=C(/S)Br.NC1=CC(Cl)N1
- F/C(S)=C(/[S-])Br.NC1=[NH+]C(Cl)C1: ΔE = -0.76 ± 0.04 eV; activation energy -0.04 ± 0.04 eV
- N[C@@]12N[C@@H](Cl)[C@@H]1[C@@](F)(S)[C@]2(S)Br: ΔE = -1.28 ± 0.04 eV; activation energy 0.92 ± 0.04 eV

---

From C/C=C(\PON)C(C)CN
- C/C=C(\CC)PON.C=N: ΔE = 0.98 ± 0.03 eV; activation energy 2.15 ± 0.03 eV
- C=C(C)/C(=C/C)PON.N: ΔE = 0.64 ± 0.03 eV; activation energy 3.12 ± 0.03 eV
- CC[C@@]1(PON)NC[C@H]1C: ΔE = 0.42 ± 0.03 eV; activation energy 3.39 ± 0.03 eV

---

From C[C@@]1(S)CC[C@@]1(N)CO
- CC(=S)CCC(N)CO: ΔE = -0.12 ± 0.03 eV; activation energy 2.65 ± 0.03 eV